Easiest reactions found, calculated (gas phase, electronic energies; products apart; closed-shell steps only)

Start: O=C(c1ccc(Cl)cc1)C1CO1
- CC(=O)C(=O)c1ccc(Cl)cc1: activation energy 57 ± 2 kcal/mol, ΔE -27 ± 1 kcal/mol
- Clc1ccccc1.O=C=C1CO1: activation energy 89 ± 1 kcal/mol, ΔE 53 ± 1 kcal/mol